Calculated reactions (gas phase, electronic energies; closed-shell steps only)

# CC(=N)OCc1ccncc1

| product | barrier (kJ/mol) |
|---|---|
| C=C1C=CN=CC1NC(C)=O | 220 ± 3 |
| CC#N.OCc1ccncc1 | 263 ± 3 |

# N=C(CC1CCC1)OCc1cccs1

| product | barrier (kJ/mol) |
|---|---|
| C=C.C=CCC(=N)OCc1cccs1 | 295 ± 9 |

# C#CCOC(=N)CC(F)(F)F

| product | barrier (kJ/mol) |
|---|---|
| C=C=CNC(=O)CC(F)(F)F | 147 ± 3 |
| C#CCO.N#CCC(F)(F)F | 275 ± 3 |
| C#CCO/C(N)=C/C(F)(F)F | 281 ± 3 |
| C#CCOC(=N)C=C(F)F.F | 323 ± 3 |
| C#CCO.N=C=CC(F)(F)F | 345 ± 3 |
| NC1(CC(F)(F)F)C=C=CO1 | 406 ± 9 |

# N=C(CC(N)=O)OCC(F)F

| product | barrier (kJ/mol) |
|---|---|
| N=C(O)CC(=N)OCC(F)F | 202 ± 3 |
| C=C(N)O.N#COCC(F)F | 249 ± 3 |
| NC(=O)CC1(N)OCC1(F)F | 303 ± 3 |
| CC(=N)OCC(F)F.N=C=O | 357 ± 3 |
| C=C(F)F.N=C(O)CC(N)=O | 383 ± 3 |